Loss of formaldehyde, calculated (electronic energies, gas phase; closed-shell steps only; machine-learned potential, ±0.03 eV)

(barrier; eV)
CN=C=C(Cl)COCF>>C=C(Cl)/C(F)=N/C.C=O  1.94
COC(C)(S)C(=O)SC>>C=O.CS/C(O)=C(/C)S  2.81
BrCOCC1OCO1>>BrCC1OCO1.C=O  3.17
COCN1C[C@]12C[C@H]2C>>C=N[C@]1(C)C[C@H]1C.C=O  2.67
CNOC(C)=C=COC>>C#CC(C)ONC.C=O  2.40
CO[C@H]1N=CC[C@]1(C)O>>C=O.CC1(O)C=NCC1  2.22